[R]C(=O)CCC(=O)OC: calculated barriers against R (gas phase, no zero-point energy; lowest routes found; ±1.8 kJ/mol)

R = silyl: COC(=O)CCC(=O)[SiH3] → COC1(O)CC=C([SiH3])O1

R,barrier / kJ/mol,reaction energy / kJ/mol
H,200,75
carboxy,196,72
hydroxymethyl,204,97
silyl,189,55
isopropyl,207,82